Calculated barriers (electronic energies, gas phase; relative to separate molecules; closed-shell steps only)

CC[CH:1](C)[P:2](C1CC1)[F:3]>>CC/[C:1](C)=[P:2]\C1CC1.[FH:3]
broken C1–H4, P2–F3; formed F3–H4
barrier 279 ± 3 kJ/mol

CCC(C)P(F)[CH:1]1[CH2:2][CH2:3]1>>CCC(C)P(F)/[CH:1]=[CH:3]/[CH3:2]
broken C1–C2, C3–H4; formed C2–H4
barrier 288 ± 9 kJ/mol

CCC(C)[P:1](F)C1C[CH2:2]1>>CCC(C)[PH:1]1(F)C2C[CH:2]21
broken C2–H3; formed P1–C2, P1–H3
barrier 288 ± 3 kJ/mol

CCC(C)[P:1]([F:2])[CH:3]1CC1>>CCC(C)[P:1]=[C:3]1CC1.[FH:2]
broken P1–F2, C3–H4; formed F2–H4
barrier 312 ± 3 kJ/mol

CCC(C)P(F)[CH:1]1[CH2:2][CH2:3]1>>CCC(C)P(F)[C:1](=[CH2:2])[CH3:3]
broken C1–H4, C2–C3; formed C3–H4
barrier 325 ± 9 kJ/mol

CC1SCC[BH:1]1.CCC(S)[CH:3]=[CH2:2]>>CC[C@H](S)[CH2:3][CH2:2][B:1]1CCS[C@@H]1C
broken B1–H4; formed B1–C2, H4–C3
barrier 21 ± 4 kJ/mol

CC1SC[CH2:2][BH:1]1.CCC(S)[CH:4]=[CH2:3]>>CC[C@H](S)[C@H:4]1[BH:1][C@@H](C)SC[CH2:2][CH2:3]1
broken B1–C2; formed B1–C4, C2–C3
barrier 68 ± 4 kJ/mol

CCC(S)[CH:4]=[CH2:3].C[CH:1]1SCC[BH:2]1>>CC[C@H](S)[C@H:4]1[BH:2]CCS[C@H:1](C)[CH2:3]1
broken C1–B2; formed C1–C3, B2–C4
barrier 92 ± 4 kJ/mol

CC1SC[CH2:2][BH:1]1.CCC([CH:4]=[CH2:3])[SH:5]>>CCC1[CH2:4][CH2:3][CH:2]2CSC(C)[BH-:1]2[SH+:5]1
broken C2–H6; formed B1–S5, C2–C3, H6–C4
barrier 311 ± 4 kJ/mol

CS/C=C/[CH2:1][C:2](=C(C)C)[Br:3]>>CS/C=C/[CH:1]=[C:2]=C(C)C.[BrH:3]
broken C1–H4, C2–Br3; formed Br3–H4
barrier 259 ± 3 kJ/mol

CS/[CH:1]=C/[CH2:2]C(Br)=C(C)C>>CS[CH2:1]/C=[CH:2]/C(Br)=C(C)C
broken C2–H3; formed C1–H3
barrier 314 ± 3 kJ/mol

Cl[c:4]1c[o:3][o:2]c1=[NH:1]>>Cl[C:4]1(C=[O:3])C(=[O:2])[NH:1]1
broken O2–O3; formed N1–C4
barrier 79 ± 9 kJ/mol

CCC(C)(C)C(=[CH2:1])[SH:2]>>CCC(C)(C)C([CH3:1])=[S:2]
broken S2–H3; formed C1–H3
barrier 228 ± 2 kJ/mol

CCC(C)(C)[C:2](=[CH2:1])[SH:3]>>CCC(C)(C)[CH:2]1[CH2:1][S:3]1
broken S3–H4; formed C1–S3, C2–H4
barrier 242 ± 9 kJ/mol

CCC(C)([C:2](S)=[CH2:1])[CH3:3]>>CC[C@]1(C)[C@@:2](S)([CH3:1])[CH2:3]1
broken C3–H4; formed C1–H4, C2–C3
barrier 320 ± 9 kJ/mol

CCC(N)(SC)[C:1](C)([OH:2])[OH:3]>>CCC(N)(SC)[C:1](C)=[O:3].[OH2:2]
broken C1–O2, O3–H4; formed O2–H4
barrier 189 ± 3 kJ/mol

CC[C:1](C(C)(O)O)([NH2:2])[S:3]C>>CC[C:1](C(C)(O)O)=[NH:2].C[SH:3]
broken C1–S3, N2–H4; formed S3–H4
barrier 229 ± 3 kJ/mol

CC[C:1](N)(SC)[C:2](C)(O)[OH:3]>>CC[CH:1](N)SC.C[C:2](O)=[O:3]
broken C1–C2, O3–H4; formed C1–H4
barrier 322 ± 3 kJ/mol